Calculated relative energies of isomers, kJ/mol (gas phase, electronic energies; best shapes found; ±2 kJ/mol)

| isomer | energy |
|---|---|
| O[C@H]1C=C[C@@H](Cl)O1 | 0 |
| O=CC(O)/C=C/Cl | 51 |
| O=C[C@H]1O[C@@H]1CCl | 89 |

| isomer | energy |
|---|---|
| CP(C)CC(=O)Br | 0 |
| CP(C)C(Br)C=O | 54 |
| C=C(Br)OP(C)C | 59 |
| CP(C)/C=C(\O)Br | 72 |